Lowest calculated barriers found (gas phase, no zero-point energy; products apart, ions in contact; closed-shell steps only; from a machine-learned potential)

reaction, barrier, reaction energy (kJ/mol)
C=CC([O-])(C=C)CO>>[CH-]=CC(O)(C=C)CO,105 ± 1,103 ± 1
C=CC([O-])(C=C)CO>>C=C/C([O-])=C\C.C=O,127 ± 2,-4 ± 1
C=CC([O-])(C=C)CO>>C=C.C=CC(=O)C[O-],141 ± 1,61 ± 1
C=CC([O-])(C=C)CO>>C=CC(=O)C(C)C[O-],141 ± 1,-28 ± 1
C=CC([O-])(C=C)CO>>C=[C-]C(O)(C=C)CO,168 ± 1,110 ± 1
C=CC([O-])(C=C)CO>>C=CC1(C=C)CO1.[OH-],191 ± 1,153 ± 1
C=CC([O-])(C=C)CO>>C=CC(O)(C=C)[CH-]O,214 ± 1,164 ± 1
ON[C@H]1OC[C@]1(O)F>>N=COCC(=O)F.O,187 ± 2,-209 ± 2
ON[C@H]1OC[C@]1(O)F>>F.O=C1COC1NO,207 ± 2,44 ± 2
ON[C@H]1OC[C@]1(O)F>>OCC(O)(F)/C=N\O,252 ± 2,-72 ± 2
ON[C@H]1OC[C@]1(O)F>>O[C@H]1NOC[C@]1(O)F,272 ± 3,-78 ± 2
ON[C@H]1OC[C@]1(O)F>>F.ONC1=C(O)CO1,301 ± 2,135 ± 2
ON[C@H]1OC[C@]1(O)F>>COC(NO)C(=O)F,334 ± 2,-48 ± 2
C=C[C@]1(C)NO[C@H](N)O1>>C=C/C(C)=[NH+]/[O-].NC=O,100 ± 3,18 ± 3
C=C[C@]1(C)NO[C@H](N)O1>>C=CC(C)(O)NOC=N,203 ± 3,29 ± 3
C=C[C@]1(C)NO[C@H](N)O1>>C=CC(C)(NO)OC=N,255 ± 3,42 ± 3
C=C[C@]1(C)NO[C@H](N)O1>>C[C@@H]1N[C@H]2ON[C@]1(C)O2,286 ± 3,-36 ± 3
C=C[C@]1(C)NO[C@H](N)O1>>C=CC(=C)OC(N)ON,331 ± 3,70 ± 3